Calculated reaction energies (gas phase, electronic energies; products apart; machine-learned potential, ±0.4 kcal/mol)

OCCC[SH+:1][BH3-:2] → OCCC[S:1][BH2:2].[H:3][H:4] (loss of hydrogen): broken S1–H3, B2–H4; formed H3–H4; ΔE -1.2 kcal/mol

[BH3-][SH+]C[CH2:1][CH2:2][OH:3] → [BH3-][SH+]C[CH:1]=[CH2:2].[OH2:3] (loss of water): broken C1–H4, C2–O3; formed O3–H4; ΔE 12.0 kcal/mol

[BH3-][SH+:2][CH2:1][CH2:3][CH2:4][OH:5] → [BH3-][SH2+:2].[CH2:1]=[CH2:3].[CH2:4]=[O:5] (fragmentation): broken C1–S2, C3–C4, O5–H6; formed S2–H6; ΔE 48.0 kcal/mol

[BH3-][SH+:2][CH2:1]CC[OH:3] → C1C[O:3][CH2:1]1.[BH3-][SH2+:2] (fragmentation): broken C1–S2, O3–H4; formed C1–O3, S2–H4; ΔE 38.6 kcal/mol

[BH3-][SH+:2][CH2:1][CH2:3]CO → OC[CH3:3].[BH3-][S+:2]=[CH2:1] (loss of ethanol): broken C1–C3, S2–H4; formed C3–H4; ΔE 26.6 kcal/mol